Isomers, calculated energies in kcal/mol (electronic energies, gas phase; best shapes found; from a machine-learned potential, ±0.6 kcal/mol)

| isomer | energy |
|---|---|
| C/C(SN)=C(/C=N)CF | 0.0 |
| CC1=C(CF)CNNS1 | 13.4 |
| CC(=S)C(CF)CN=N | 15.4 |

| isomer | energy |
|---|---|
| CC1(O)CCNC1(C)C | 0.0 |
| C[C@@H]1[C@H](O)CNC1(C)C | 2.2 |
| CCNC(C)(C)C(C)=O | 3.8 |
| CC(=O)CCNC(C)C | 5.3 |
| CC(C)=NCCC(C)O | 7.6 |
| C=C(C)NCCC(C)O | 12.9 |
| CC1(O)[CH-]C[NH2+]C1(C)C | 62.8 |

| isomer | energy |
|---|---|
| C#CP1CCC1=O | 0.0 |
| O=C1C=C=PCC1 | 2.4 |
| C=C=PCC=C=O | 7.2 |
| C#CPCC=C=O | 9.4 |
| C#CP1CC=C1O | 10.5 |
| C1=COC2(CC2)P=1 | 42.0 |

| isomer | energy |
|---|---|
| CN1CCSC(C)(C)C1 | 0.0 |
| CC1SC(C)(C)CN1C | 0.1 |
| CC1CSCCN(C)C1 | 7.4 |
| C=CN(C)CC(C)(C)S | 17.0 |
| C=CSC(C)(C)CNC | 18.9 |
| CC(C)=CN(C)CCS | 20.5 |
| CC(C)CN(C)CC=S | 23.2 |